Calculated reactions (electronic energies, gas phase; relative to separate molecules; from a machine-learned potential)

C=[O+][O-].CC(C)CN=C=S

| product | barrier (kJ/mol) | kind |
|---|---|---|
| CC(C)C/N=C1\OOCS1 | -11 ± 3 | [3+2] cycloaddition |
| COOC(N=C=S)C(C)C | 104 ± 9 | addition |
| C=O.CC(C)C(O)N=C=S | 183 ± 10 |  |
| C=O.CC(CO)CN=C=S | 196 ± 9 |  |


C#CCCN=C=S.C=[O+][O-]

| product | barrier (kJ/mol) | kind |
|---|---|---|
| C#CCC/N=C1\OOCS1 | -8 ± 3 | [3+2] cycloaddition |
| S=C=NCCC1=CCOO1 | -6 ± 3 | [3+2] cycloaddition |
| S=C=NCCC1=COOC1 | 15 ± 3 | [3+2] cycloaddition |
| OOCC#CCCN=C=S | 18 ± 3 | addition |
| C=O.S=C=NCCC1=CO1 | 42 ± 3 |  |
| C#CCC/N=C1/COOS1 | 54 ± 3 | [3+2] cycloaddition |
| C#CC/C=N\C#SCOO | 57 ± 3 | addition |